Loss of isocyanic acid: 5 computed examples (gas phase, electronic energies; products apart; closed-shell steps only; ±3 kJ/mol)

(barrier, reaction energy; kJ/mol)
- C=CC(=C)CC(C)OC=N → C=CC(=C)CCC.N=C=O: 370, -24
- C[C@H]1NC(=O)[C@@H](O)C1=S → CC1S/C1=C\O.N=C=O: 297, 136
- C#CNNC(=O)O → N=C=CO.N=C=O: 266, -26
- C=CC(=S)OC(N)=O → C=CC(=O)S.N=C=O: 96, 30
- CCC(=O)/C=C(\F)OC#N → CCC(=O)C#CF.N=C=O: 247, 86